Easiest reactions found, calculated (electronic energies, gas phase; products apart)

**C#CNN(C)CCN**
* C/N=C/CN.C=C=N, ΔE -23.7 ± 0.6 kcal/mol; activation energy 33.1 ± 0.6 kcal/mol
* C=C=N.C=NCCN, ΔE -20.7 ± 0.6 kcal/mol; activation energy 36.1 ± 0.6 kcal/mol
* CN1CCNC[C]N1, ΔE 1.8 ± 0.6 kcal/mol; activation energy 59.4 ± 0.6 kcal/mol

**CPC#C/N=C(/Br)C1CCO1**
* C[PH]#CC#[N+]/C(Br)=C\CC[O-], ΔE 44.5 ± 2.1 kcal/mol; activation energy 54.7 ± 2.2 kcal/mol  (ring opening)
* CPC1=C=N/C(Br)=C/OCC1, ΔE 26.2 ± 0.8 kcal/mol; activation energy 64.3 ± 0.8 kcal/mol  ([1,5] shift of a group)